Computed reactions and their energies (gas phase, electronic energies; reactants and products apart; closed-shell steps only; from a machine-learned potential, ±2 kJ/mol)

{
 "reactant": "C=CCC(C)(C)N",
 "reactions_kj_mol": [
  {
   "product": "C=CC.CC(C)=N",
   "reaction_energy": 66,
   "type": "loss of propene"
  },
  {
   "product": "C=CC=C(C)C.N",
   "reaction_energy": 49,
   "type": "loss of ammonia"
  },
  {
   "product": "CC1CC(C)(C)N1",
   "reaction_energy": 19
  },
  {
   "product": "C=CCC(=C)C.N",
   "reaction_energy": 71,
   "type": "loss of ammonia"
  },
  {
   "product": "C.C=CCC(C)=N",
   "reaction_energy": 58,
   "type": "loss of methane"
  },
  {
   "product": "CC1(C)CCCN1",
   "reaction_energy": -42
  },
  {
   "product": "C[C@@H]1C[C@](C)(N)C1",
   "reaction_energy": 7
  }
 ]
}


{
 "reactant": "C=C(N)/C(F)=C\\N1CO1",
 "reactions_kj_mol": [
  {
   "product": "NC1=C(F)C=NCOC1",
   "reaction_energy": -229,
   "type": "[1,5] shift of a group"
  },
  {
   "product": "C=C(N)C(F)/C=N\\C=O",
   "reaction_energy": -248
  },
  {
   "product": "NC1=C(F)C=NOCC1",
   "reaction_energy": -135,
   "type": "[1,5] shift of a group"
  }
 ]
}


{
 "reactant": "CC#C/C(=C\\C)C(Cl)Br",
 "reactions_kj_mol": [
  {
   "product": "CC#C/C(=C/Cl)C(C)Br",
   "reaction_energy": -11,
   "type": "[1,3] shift of a group"
  },
  {
   "product": "C=CC(=C=CC)C(Cl)Br",
   "reaction_energy": 21,
   "type": "[1,5] hydrogen shift"
  },
  {
   "product": "C=C=C=C(CC)C(Cl)Br",
   "reaction_energy": 51,
   "type": "[1,5] hydrogen shift"
  }
 ]
}


{
 "reactant": "C=C(C)CN(C#[NH+])[B-](F)(F)F",
 "reactions_kj_mol": [
  {
   "product": "CC1(CF)CN(B(F)F)C1=N",
   "reaction_energy": 45
  },
  {
   "product": "C=C1CC(=[NH2+])N([B-](F)(F)F)C1",
   "reaction_energy": -157
  },
  {
   "product": "C=C(C)C[NH+](C#N)[B-](F)(F)F",
   "reaction_energy": 3
  }
 ]
}


{
 "reactant": "O=CSC#CF.OC12[CH-][S+]1N2",
 "reactions_kj_mol": [
  {
   "product": "O=CS/C=C(\\F)C1SNC1=O",
   "reaction_energy": -352
  }
 ]
}


{
 "reactant": "CSC(=S)CCl",
 "reactions_kj_mol": [
  {
   "product": "CSC1(Cl)CS1",
   "reaction_energy": 46
  },
  {
   "product": "CS/C(S)=C\\Cl",
   "reaction_energy": 46,
   "type": "[1,3] hydrogen shift"
  },
  {
   "product": "C=C(SC)SCl",
   "reaction_energy": 54,
   "type": "[1,3] shift of a group"
  },
  {
   "product": "CS.S=C=CCl",
   "reaction_energy": 167,
   "type": "loss of methanethiol"
  },
  {
   "product": "CSCC(=S)Cl",
   "reaction_energy": 25
  },
  {
   "product": "C=S.S=CCCl",
   "reaction_energy": 161
  }
 ]
}


{
 "reactant": "CCNC(C)C1=CCSCN1",
 "reactions_kj_mol": [
  {
   "product": "CCNC(C)[C-]1CCSC=[NH+]1",
   "reaction_energy": 109,
   "type": "hydrogen shift"
  },
  {
   "product": "C=C/C(=[NH+]\\C[S-])C(C)NCC",
   "reaction_energy": 158,
   "type": "ring opening"
  },
  {
   "product": "C/C=C1\\CCSCN1.CC=N",
   "reaction_energy": 77
  },
  {
   "product": "C=N/C(=C\\CS)C(C)NCC",
   "reaction_energy": 84
  },
  {
   "product": "C=CC1=CCSCN1.CCN",
   "reaction_energy": 88
  },
  {
   "product": "CCNC(C)C#CCSCN",
   "reaction_energy": 144
  }
 ]
}


{
 "reactant": "C=C/C(C)=C(\\C)NS",
 "reactions_kj_mol": [
  {
   "product": "C=C(NS)/C(C)=C\\C",
   "reaction_energy": 2,
   "type": "[1,5] hydrogen shift"
  },
  {
   "product": "CC1=CCC1(C)NS",
   "reaction_energy": 36,
   "type": "ring closure (ring of 4)"
  },
  {
   "product": "C=C[C-](C)C(=C)[NH2+]S",
   "reaction_energy": 265,
   "type": "[1,3] hydrogen shift"
  },
  {
   "product": "CC1=CCCC1NS",
   "reaction_energy": -55
  }
 ]
}